Lowest calculated barriers found (gas phase, no zero-point energy; products apart; ±0.7 kcal/mol)

Start: COC(=O)CC(Cl)C(=O)O
- CO[C@]1(O)C[C@H](Cl)C(=O)O1: barrier 44.5 kcal/mol, energy change 12.8 kcal/mol
- CO.O=C1CC(Cl)C(=O)O1: barrier 50.7 kcal/mol, energy change 21.9 kcal/mol  (loss of methanol)
- COC1(O)CC(Cl)=C(O)O1: barrier 53.7 kcal/mol, energy change 35.2 kcal/mol
- COC1=CC(Cl)C(O)(O)O1: barrier 57.2 kcal/mol, energy change 30.1 kcal/mol
- COC(=O)/C=C/C(=O)O.Cl: barrier 62.9 kcal/mol, energy change 15.3 kcal/mol  (loss of hydrogen chloride)
- COC(=O)CC(Cl)=C(O)O: barrier 76.9 kcal/mol, energy change 21.5 kcal/mol  ([1,3] hydrogen shift)
- COC(=O)CCCl.O=C=O: barrier 79.5 kcal/mol, energy change -7.1 kcal/mol  (loss of carbon dioxide)
- COC(=O)CC(Cl)=C=O.O: barrier 84.0 kcal/mol, energy change 44.4 kcal/mol  (loss of water)